Calculated relative energies of isomers, kJ/mol (gas phase, no zero-point energy; best shapes found; ±2 kJ/mol)

isomer,energy
C=C(O)/C=C(/O)BSCC,0
CC[S+](O)[BH-]1C(=O)C=C1C,107
C=C([BH2-][S+](O)CC)C=C=O,144
C=C1CC(=O)[BH-]1[S+](O)CC,146
C=C1C=C(O)[BH-]1[S+](O)CC,178
C=C1[BH-]=S(=[OH+])(CC)C(O)=C1,268

isomer,energy
C=C1CNC(S)(Cl)C1=S,0
CC(=C=S)CNC(=S)Cl,14
C=C1C[NH2+]C([S-])(Cl)C1=S,75

isomer,energy
CO[C@@]12CCC[C@@H]1S2,0
COC1(S)C=CCC1,23
C=CCCC(=S)OC,27

isomer,energy
C=C(C=O)CC(=O)S,0
O=C/C=C/CC(=O)S,6
O=C(S)CC1=CC1O,173
OC(=S)CC1=CC1O,182

isomer,energy
N=C(N)C(=O)CN,0
N=C(N)/C(O)=C\N,25
NCC1(O)N=C1N,128
N=C1NC1(O)CN,164

isomer,energy
CO[C@@]12C[C@@H](C)[C@@H](CO1)O2,0
CO[C@H](O)[C@H]1OC=C[C@@H]1C,39
CO[C@H](O)[C@H]1OCC=C1C,43
CO[C@@H]1O[C@@H]2CO[C@H]1[C@H]2C,53
CO[C@@H]1O[C@@H]2C[OH+][C-]1[C@H]2C,334